Calculated relative energies of isomers, kcal/mol (gas phase, no zero-point energy; best shapes found; machine-learned potential, ±0.6 kcal/mol)

isomer,energy
CN/C(C)=N/N,0
CC(=N)N(C)N,0
C/N=C(\C)NN,2

isomer,energy
C=C(NCF)C(C)=O,0
CC/N=C(\F)C(C)=O,0
CC(=O)C1(F)CCN1,8
C=C(O)C1(F)CCN1,18